Addition, calculated reaction energy and barrier (gas phase, no zero-point energy; relative to separate molecules; closed-shell steps only; ±0.7 kcal/mol)

reaction energy, barrier in kcal/mol
C=P.CC(=O)OC(=O)CCl>>CC(=O)O/C(=C\Cl)OCP  5.9  38.7
BO.O=[N+]([O-])CF>>[O-][NH+](CF)OBO  -32.2  27.2
CS(=O)(=O)CF.NN>>CS(=O)(O)(CF)NN  41.5  49.8
NC(=O)CF.c1cc[nH]c1>>O=C(CF)NC1CC=CN1  3.7  60.5
CC(=O)NCC(=O)OC(C)=O.P>>CC(=O)NCC(O)(P)OC(C)=O  -9.0  55.1
C=C(N)C(O)=S.O=COCBr>>N/C(CC(Br)OC=O)=C(\O)S  -10.8  53.6